Computed activation energies (gas phase, no zero-point energy; relative to separate molecules; closed-shell steps only; machine-learned potential, ±0.8 kcal/mol)

reactant: COC=C=NN.ClCC1=NOC1
product: COC(/C=N\N)N1OC/C1=C\Cl
barrier: 35.2 kcal/mol

reactant: C=C(C)[C@]1(Cl)N[C@@H](O)NN1C
product: C=C(C)C1=[N+](C)NC(O)N1.[Cl-]
barrier: 6.3 kcal/mol

reactant: C=C(C)[C@]1(Cl)N[C@@H](O)NN1C
product: C=C(C)c1[nH]cn[n+]1C.O.[Cl-]
barrier: 51.5 kcal/mol

reactant: COC/[O+]=C/C=C/CC(C)=O
product: C/[O+]=C/C=C/CC(C)=O.C=O
barrier: 64.7 kcal/mol